Addition, calculated (gas phase, electronic energies; relative to separate molecules; closed-shell steps only; ±0.8 kcal/mol)

reaction energy in kcal/mol
C=CCO.[CH2-][S+](C)C → C[S+](C)CC[CH-]CO: 16
C=C=CN(C)S.OC=C=C(Cl)Cl → C#CC(N(C)S)C(Cl)(Cl)/C=C\O: -37
BrN=C1CC1.OC1=NC(O)C1 → OC1=CC(O)N1C1(NBr)CC1: -12
C1CC2CC2=N1.CP(C)C=O → CP(C)C(O)N1CCC2=C1C2: -2
C=CC(C)F.CP(S)CF → C[C@H](F)[C@H](C)SP(C)CF: -25
ClC#CCCBr.OCC1=NOC1 → Cl/C(=C\CCBr)OCC1=NOC1: -37